[R]C1C=CCC=C1: calculated barriers against R (gas phase, no zero-point energy; closed-shell steps only; lowest routes found; from a machine-learned potential)

R = 2-furyl: C1=CC(c2ccco2)C=CC1 → C1=C[C@H]2[C@@H](C1)[C@H]2c1ccco1

R,barrier / kJ/mol,reaction energy / kJ/mol
hydroxy,248 ± 1,+55 ± 1
carboxy,268 ± 2,+44 ± 2
2-furyl,273 ± 2,+45 ± 2
dihydroxyboryl,278 ± 3,+57 ± 3
methyl,272 ± 1,+51 ± 1
mercapto,253 ± 2,+57 ± 2
trifluoromethoxy,233 ± 3,+55 ± 3
methylthio,261 ± 3,+59 ± 2